Calculated start, saddle point and product (gas phase, no zero-point energy; machine-learned potential, ±3 kJ/mol)

NC1=C(NCl)O[C@@H]2O[C@H]12 → Cl.N=C1O[C@@H]2O[C@@H]2C1=N (loss of hydrogen chloride)

14
reactant, positions in Å
N 0.271 -0.861 -1.788
C 0.176 -0.078 -0.645
C 0.038 -0.474 0.633
N -0.200 -1.762 1.086
Cl -1.907 -1.987 1.530
O 0.153 0.562 1.557
C 0.267 1.723 0.803
O -0.827 2.041 -0.017
C 0.327 1.389 -0.626
H -0.312 -0.536 -2.544
H 0.096 -1.836 -1.596
H 0.280 -1.921 1.964
H 0.743 2.533 1.331
H 0.839 1.947 -1.395

14
transition state, 22 kJ/mol above the reactant
N -0.218 -0.962 -1.573
C 0.205 -0.153 -0.618
C 0.240 -0.575 0.723
N -0.049 -1.790 1.054
Cl -2.274 -2.202 0.586
O 0.484 0.496 1.576
C 0.587 1.628 0.777
O -0.577 1.994 0.087
C 0.467 1.293 -0.648
H -0.442 -0.605 -2.485
H -0.674 -1.818 -1.257
H -0.141 -1.926 2.058
H 1.177 2.414 1.220
H 0.911 1.820 -1.478

14
product, -107 kJ/mol relative to the reactant
N -0.681 -0.687 -1.343
C -0.141 0.058 -0.471
C 0.023 -0.353 0.963
N -0.469 -1.384 1.481
Cl -1.772 -3.756 -1.303
O 0.822 0.572 1.606
C 1.046 1.645 0.744
O -0.115 2.325 0.360
C 0.489 1.397 -0.582
H -0.695 -0.242 -2.259
H -1.352 -2.543 -1.126
H -0.231 -1.456 2.467
H 1.919 2.223 0.998
H 0.849 1.810 -1.512

Bond lengths, start to saddle to product (Å; atoms in order): N1-H11 1.01, 1.02, 1.99; N4-Cl5 1.78, 2.31, 3.88; Cl5-H11 3.71, 2.47, 1.30


N#CCC(Cl)C=C(O)O → Cl.N#CC/C=C/C(=O)O (loss of hydrogen chloride)

15
reactant, positions in Å
N -3.395 -2.119 0.236
C -2.704 -1.229 -0.018
C -1.816 -0.120 -0.362
C -0.382 -0.344 0.094
Cl -0.375 -0.492 1.923
C 0.504 0.746 -0.375
C 1.824 0.725 -0.146
O 2.469 -0.189 0.601
O 2.657 1.635 -0.664
H -2.201 0.799 0.079
H -1.814 -0.000 -1.446
H -0.039 -1.327 -0.223
H 0.087 1.585 -0.908
H 1.845 -0.572 1.236
H 3.515 1.517 -0.243

15
transition state, 47 kJ/mol above the reactant
N -3.160 -2.301 0.131
C -2.571 -1.329 -0.070
C -1.835 -0.104 -0.376
C -0.352 -0.250 -0.204
Cl -0.150 -0.444 2.203
C 0.494 0.773 -0.575
C 1.832 0.670 -0.192
O 2.243 -0.168 0.693
O 2.728 1.493 -0.690
H -2.193 0.700 0.264
H -2.046 0.175 -1.411
H 0.036 -1.252 -0.113
H 0.140 1.706 -0.983
H 1.445 -0.409 1.329
H 3.559 1.357 -0.218

15
product, -48 kJ/mol relative to the reactant
N -2.982 -2.235 -1.100
C -2.532 -1.200 -0.852
C -1.952 0.107 -0.533
C -0.525 -0.015 -0.088
Cl 0.566 -0.744 3.445
C 0.473 0.646 -0.672
C 1.856 0.518 -0.177
O 2.210 -0.078 0.816
O 2.724 1.157 -0.973
H -2.549 0.553 0.265
H -2.033 0.750 -1.409
H -0.325 -0.662 0.756
H 0.316 1.290 -1.527
H 1.322 -0.504 2.427
H 3.601 1.030 -0.588

Changing bonds at start, saddle and product (Å; atoms numbered as listed): C4-Cl5 1.83, 2.42, 3.77; O8-H14 0.97, 1.05, 1.89; Cl5-H14 2.33, 1.82, 1.29


C=C(S)C[C@](O)(Cl)[C@@H](F)C#N → C=C(S)CC(=O)C(F)C#N.Cl (loss of hydrogen chloride)

18
reactant, positions in Å
C 0.814 -2.072 -1.385
C 0.910 -0.753 -1.206
S 2.330 0.197 -1.650
C -0.240 0.030 -0.632
C 0.003 0.619 0.750
O 0.954 1.617 0.639
Cl 0.540 -0.642 1.914
C -1.289 1.197 1.358
F -1.746 2.204 0.544
C -2.351 0.190 1.499
N -3.192 -0.597 1.590
H -0.092 -2.593 -1.110
H 1.622 -2.654 -1.805
H 2.919 -0.781 -2.348
H -1.106 -0.628 -0.579
H -0.486 0.875 -1.279
H 1.285 1.845 1.512
H -1.060 1.621 2.337

18
transition state, 161 kJ/mol above the reactant
C 1.051 -1.875 -1.321
C 0.872 -0.560 -1.439
S 1.919 0.551 -2.311
C -0.310 0.114 -0.797
C -0.045 0.653 0.561
O 1.135 0.944 0.903
Cl 0.254 -0.711 2.795
C -1.246 1.171 1.352
F -1.655 2.269 0.599
C -2.353 0.214 1.409
N -3.259 -0.500 1.374
H 0.350 -2.469 -0.750
H 1.892 -2.380 -1.770
H 2.861 -0.344 -2.624
H -1.145 -0.583 -0.700
H -0.691 0.950 -1.396
H 1.142 0.729 1.920
H -0.956 1.505 2.342

18
product, +20 kJ/mol relative to the reactant
C 0.906 -1.575 -2.124
C 0.866 -0.304 -1.723
S 2.155 0.875 -1.939
C -0.323 0.271 -1.011
C -0.157 0.298 0.488
O 0.787 -0.153 1.086
Cl 0.837 0.526 4.222
C -1.324 0.905 1.290
F -2.016 1.813 0.527
C -2.230 -0.177 1.696
N -2.919 -1.061 1.981
H 0.064 -2.227 -1.940
H 1.764 -1.991 -2.630
H 3.071 0.022 -2.407
H -1.220 -0.318 -1.222
H -0.546 1.286 -1.346
H 1.025 0.084 3.027
H -0.924 1.403 2.173

Changing bonds at start, saddle and product (Å; atoms numbered as listed): C5-Cl7 1.80, 2.63, 3.87; O6-H17 0.96, 1.04, 1.97; Cl7-H17 2.63, 1.90, 1.29